Calculated reactions, lowest barriers found (gas phase, electronic energies; products apart; closed-shell steps only; from a machine-learned potential)

# CC1CC(=C(N)N=O)C1
  C=C1CC(C)[N+]([O-])=C1N   Ea = 42 ± 2 kcal/mol, energy change -34 ± 1 kcal/mol
  C=C(/C=C/C)/C(N)=N\O   Ea = 49 ± 2 kcal/mol, energy change -18 ± 1 kcal/mol
  C[C@@H]1C[C@@H]2[C@H]1[C@@]2(N)N=O   Ea = 63 ± 1 kcal/mol, energy change 12 ± 1 kcal/mol

* * *

# C[Si](C)(C)CCCl
  C=C.C[Si](C)(C)Cl   Ea = 48 ± 1 kcal/mol, energy change -8 ± 1 kcal/mol
  C=C[Si](C)(C)C.Cl   Ea = 56 ± 1 kcal/mol, energy change 19 ± 1 kcal/mol
  CC(Cl)[Si](C)(C)C   Ea = 70 ± 1 kcal/mol, energy change 0 ± 1 kcal/mol
  C=[Si](C)C.CCCl   Ea = 95 ± 1 kcal/mol, energy change 52 ± 1 kcal/mol
  C.C[Si]1(C)CC1Cl   Ea = 99 ± 1 kcal/mol, energy change 41 ± 1 kcal/mol

* * *

# C#CCCC(Cl)C1CCC1
  C#CC/C=C/C1CCC1.Cl   Ea = 57 ± 1 kcal/mol, energy change 22 ± 1 kcal/mol
  C#CCCC=C1CCC1.Cl   Ea = 61 ± 1 kcal/mol, energy change 22 ± 1 kcal/mol
  C#CCCC(Cl)C=C.C=C   Ea = 70 ± 2 kcal/mol, energy change 25 ± 1 kcal/mol
  C=C1CCC(Cl)C12CCC2   Ea = 78 ± 2 kcal/mol, energy change -29 ± 1 kcal/mol